Calculated reactions, lowest barriers found (gas phase, electronic energies; products apart)

**C=C1CCON1N**
  C=C(CCO)N=N   energy change -86 ± 2 kJ/mol   Ea = 158 ± 2 kJ/mol
  C/C(CC=O)=N\N   energy change -161 ± 2 kJ/mol   Ea = 181 ± 9 kJ/mol

**C=C1SCO[C@]1(C)[C@@H]1CS1**
  C=CSCC1=C(C)OCS1   energy change 18 ± 3 kJ/mol   Ea = 221 ± 3 kJ/mol
  C=C1SCOC1(C)/C=C\S   energy change 14 ± 3 kJ/mol   Ea = 250 ± 9 kJ/mol
  C=C(S)C1(C)OCSC1=C   energy change 8 ± 3 kJ/mol   Ea = 257 ± 9 kJ/mol
  C=C(SCO)C(=C)C1CS1   energy change 61 ± 3 kJ/mol   Ea = 284 ± 3 kJ/mol
  C/C(SC=O)=C(\C)C1CS1   energy change -17 ± 3 kJ/mol   Ea = 305 ± 3 kJ/mol
  C/C(SC=O)=C(/C)C1CS1   energy change -12 ± 3 kJ/mol   Ea = 312 ± 3 kJ/mol

**C[C@](S)(OCO)[C@H](O)Cl**
  CC(=S)C(O)Cl.OCO   energy change 38 ± 3 kJ/mol   Ea = 176 ± 3 kJ/mol
  C=O.C[C@@](O)(S)[C@H](O)Cl   energy change 48 ± 3 kJ/mol   Ea = 207 ± 3 kJ/mol

**C[C@]1(O)O[C@]1(C)O**
  CC(=O)C(C)(O)O   energy change -83 ± 1 kJ/mol   Ea = 117 ± 1 kJ/mol